Computed reactions and their energies (gas phase, electronic energies; reactants and products apart; closed-shell steps only; ±0.6 kcal/mol)

reaction, reaction energy (kcal/mol)
C/N=C(/CF)C(C)O >> CN/C(=C/F)C(C)O  3.4
C/N=C(/CF)C(C)O >> C=N/C(=C\C)CF.O  11.8
C/N=C(/CF)C(C)O >> CN[C@]1(CF)O[C@@H]1C  11.8
C/N=C(/CF)C(C)O >> C=C/C(CF)=N\C.O  13.3
C/N=C(/CF)C(C)O >> C.C=N/C(=C/O)CF  18.9
C/N=C(/CF)C(C)O >> C.C=N/C(=C\O)CF  12.9
C[BH2-]N=C=C/C=[O+]/C >> BN=C(C)/C=C\OC  -16.9
CC(P)C(S)(CO)CO >> CC(P)/C(=C\O)CO.S  16.1
CC(P)C(S)(CO)CO >> CC(P)C(=S)CO.CO  20.1
CC(P)C(S)(CO)CO >> CCP.OCC(=S)CO  18.6
CC(P)C(S)(CO)CO >> CCC(S)(CO)COP  -7.6
CC(P)C(S)(CO)CO >> C=O.C[C@H](P)[C@H](S)CO  19.5
CCN1CC1=O.O=C1CSNS1 >> CCNCC(=O)N1SCC(=O)S1  -43.4
CCN1CC1=O.O=C1CSNS1 >> CCN(C)C(=O)N1SCC(=O)S1  -51.5
CCN1CC1=O.O=C1CSNS1 >> CCN1CC1(O)OC1=CSNS1  14.1